Retro-[4+2] cycloaddition, calculated (gas phase, electronic energies; closed-shell steps only; ±0.7 kcal/mol)

(barrier; kcal/mol)
CC1=N[C@@]2(C)CC[C@@H]1N2 | C=C.Cc1c[nH]c(C)n1 | 36.4
O=C(F)C1=C=C(Br)N=CC1 | C#N.C=C(C#CBr)C(=O)F | 38.2
CC1=C(O)CCC(C)O1 | C=C(O)C(C)=O.C=CC | 52.9
CCCN1C=CCCC1 | C=C.C=C/C=N/CCC | 60.3
CC1=C=C(N)C(=N)CS1 | C=C=N.CC(=S)C#CN | 61.1
O=C1CC=C2C(=O)N2C1 | C=C=O.C=CC1=NC1=O | 62.7